Substitution at carbon, calculated (gas phase, no zero-point energy; relative to the pair in contact; products in contact; closed-shell steps only; from a machine-learned potential)

barrier, reaction energy in kcal/mol
COC(=O)CS.[C-]#N | COC(=O)CC#N.[SH-] | 25.7 ± 0.6 | -10.4 ± 0.6
COC(=O)Cc1ccccc1.[Cl-] | C=C([O-])OC.Clc1ccccc1 | 70.0 ± 0.8 | 52.3 ± 0.8
CC(=O)OCc1ccc(C(F)(F)F)cc1.[OH-] | CC(=O)OCO.FC(F)(F)c1cc[c-]cc1 | 59.9 ± 1.1 | 24.9 ± 1.1
CC(=O)OCOC(C)=O.[Br-] | CC(=O)OCBr.CC(=O)[O-] | 54.6 ± 0.7 | 21.2 ± 0.8
CC(=O)OCS.[C-]#N | CC(=O)OCC#N.[SH-] | 31.6 ± 0.6 | -9.9 ± 0.6
CC(=O)OCc1ccc(C(F)(F)F)cc1.[Br-] | CC(=O)OCc1ccc(Br)cc1.F[C-](F)F | 87.3 ± 1.1 | 70.0 ± 1.1
COC(C)=O.[Cl-] | CC(=O)[O-].CCl | 63.4 ± 0.4 | 8.6 ± 0.4
COC(=O)CCc1ccccc1.O=N[O-] | COC(=O)CCON=O.[c-]1ccccc1 | 111.5 ± 1.1 | 70.8 ± 1.1
C=C[O-].CC(=O)OCC(C)(C)C | C=COCC(C)(C)C.CC(=O)[O-] | 61.9 ± 0.5 | -12.2 ± 0.5
COC(=O)Cc1ccccc1.[Cl-] | CCl.O=C([O-])Cc1ccccc1 | 25.4 ± 0.9 | 9.7 ± 0.8